Isomers by computed energy, eV (gas phase, no zero-point energy; best shapes found; machine-learned potential)

N#CC(C#N)=C1NN1 < N#CC(C#N)=C1[N-][NH2+]1 < N#CC1(C#N)C2NN21 < N#CC1=C=NNC1=N < N#CC(=C=N)C1=NN1
0.00, 0.34 ± 0.02, 0.90 ± 0.02, 0.91 ± 0.09, 0.92 ± 0.02

Cc1ccc(F)[nH]1 < CC1=CCC(F)=N1 < CC1=NC(F)C=C1 < C=C1C=CC(F)N1 < CC1=CC(F)C=N1 < Cc1cccn1F
0.00, 0.23 ± 0.02, 0.47 ± 0.02, 0.48 ± 0.02, 0.77 ± 0.02, 2.17 ± 0.02

CP1CCCC1CN < CC1CNCCP1C < C[C@@H]1CN[C@H](C)P1C < C=CP(C)C(C)CN
0.00, 0.11 ± 0.02, 0.17 ± 0.02, 0.82 ± 0.02

C=C/N=C(\C#CF)CC < C=C/N=C(/C#CF)CC < CCC1(C#CF)CC=N1
0.00, 0.15 ± 0.03, 0.41 ± 0.03

C/N=C1/CC=CCO1 < CNC1=CC=CCO1 < C/N=C/C/C=C\C=O < C=N[C@@]12C[C@@H]1CCO2 < CN1[C@@H]2C=CCO[C@@H]21 < CN=C=C/C=C\CO
0.00, 0.05 ± 0.02, 0.40 ± 0.02, 0.73 ± 0.02, 1.03 ± 0.02, 1.09 ± 0.02

C=C(PC)/C(C)=N/C < CPC1=C(C)N(C)C1 < C=[N+](C)[C-](C)/C=P/C < [CH2-]C1=C(PC)C[NH+]1C
0.00, 0.57 ± 0.02, 1.06 ± 0.02, 2.40 ± 0.03